[3,3] sigmatropic shift, calculated barrier and reaction energy (electronic energies, gas phase; from a machine-learned potential)

(barrier, reaction energy; kcal/mol)
C=C=CC(CC)OC1=CC1>>C=C(/C=C/CC)C1CC1=O  27.2 ± 0.4  -45.9 ± 0.4
C=C1CC(N)C(=C(C)C)CO1>>C=C1C(N)CC(=O)CC1(C)C  39.2 ± 0.8  -22.0 ± 0.8
C=CC1=C(C)OC/C(=C\O)O1>>C=C[C@]1(C(C)=O)OC(=C)[C@H]1O  41.0 ± 0.4  -0.3 ± 0.4
C=C[C@H](C)[C@@](Cl)(C=N)[C@@H](C)Br>>C/C=C\CN/C=C(\Cl)C(C)Br  47.0 ± 0.8  3.2 ± 0.8
C=C1C[C@H](C#CC)[C@@H]1C>>C=C1CC(C)=C=CC1C  49.9 ± 0.5  2.8 ± 0.4
C=NCC1CN=C1C>>C=NCN1CC=C1C  50.1 ± 0.6  13.0 ± 0.6